Loss of hydrogen bromide, calculated reaction energy (gas phase, electronic energies; products apart; closed-shell steps only; machine-learned potential, ±0.03 eV)

reaction energy in eV
COC=C=C(O)C(C)Br>>Br.C=CC(O)=C=COC  0.84
C=C(C)[C@@](C)(O)[C@H](O)CBr>>Br.C=C(C)C(C)(O)C(C)=O  0.17
O=C=C(C(=O)Cl)C(O)(Br)NS>>Br.O=C=C(C(=O)Cl)/C(O)=N\S  0.55
O=C=C(C(=O)Cl)C(O)(Br)NS>>Br.O=C=C(C(=O)Cl)C(=O)NS  -0.10
CC/C=C/CC(C)Br>>Br.C/C=C/C=C/CC  0.75
CCC(Br)(Br)N(C)N>>Br.C/C=C(\Br)N(C)N  0.95
CO/C(Cl)=C(\C)C(O)Br>>Br.CO/C(Cl)=C(\C)C=O  0.39
CC(=O)C1=C2[C@@H]1[C@]2(C)Br>>Br.CC(=O)C1=C2C(C)=C12  1.76
C=C[C@@]1(N)C[C@@]1(C)Br>>Br.C=CC1(N)CC1=C  1.41
CC(=O)O[C@@H](C)O[C@H](C)Br>>Br.C=COC(C)OC(C)=O  1.07
CC/C=C/CC(C)Br>>Br.C=CC/C=C/CC  1.04
COC=C=C(O)C(C)Br>>Br.C/C=C(/O)C#COC  1.23